Loss of chloromethane: 4 computed examples (gas phase, electronic energies; products apart; closed-shell steps only; from a machine-learned potential, ±0.6 kcal/mol)

(reaction energy, barrier; kcal/mol)
CO[C@]1(Cl)CCO[C@H]1N | CCl.NC1OCCC1=O | +5.3 | 71.1
C/C(S)=C1\COC1CCl | CC(=S)C1=COC1.CCl | +19.0 | 62.5
COC1(Cl)CCCS1 | CCl.O=C1CCCS1 | -5.7 | 61.4
CCC(S)(CO)CCl | CCC(=S)CO.CCl | +19.2 | 80.1